Hydrogen transfer between molecules, calculated reaction energy and barrier (electronic energies, gas phase; relative to separate molecules; products in contact; from a machine-learned potential)

(reaction energy, barrier; kcal/mol)
CP(C)CS.[CH2-][S+](C)C>>CP(C)C[S-].C[S+](C)C  -14.9 ± 0.6  -1.3 ± 0.6
C1=CC=NN=1.CC1CPC1=S>>CC1CP=C1[S-].c1cc[nH][n+]#1  -35.0 ± 2.1  1.9 ± 0.8
NC(=O)CS(=O)(=O)Cl.[CH2-][S+](C)C>>C[S+](C)C.N/C([O-])=C\S(=O)(=O)Cl  -23.7 ± 0.8  2.2 ± 0.8
BrCC1CPO1.O=NSCO>>BrCC1C[P-]O1.OC/[S+]=N/O  23.2 ± 2.1  31.5 ± 2.1
CN.COC(=O)C[N+](=O)[O-]>>C=[NH2+].COC(=O)CN([O-])O  43.4 ± 2.1  43.8 ± 2.1
CC(N)CF.CC1N=CN=N1>>CC(=[NH2+])CF.CC1[N-]N=CN1  43.2 ± 2.1  44.8 ± 2.1